Ring closure (ring of 4): 12 computed examples (gas phase, electronic energies; closed-shell steps only; ±0.6 kcal/mol)

reaction energy in kcal/mol
C=CC1=C(S)CO1 → SC12CC=C1OC2: 39.6
[C-]#[N+]/C([O-])=C/C(F)F → O=C1N=[C-]C1C(F)F: 35.5
O/C=C1/C=CSC1 → O[C@@H]1C2=C[C@@H]1SC2: 77.6
C/C=C/C(C)=C/Br → CC1=C[C@@H](C)[C@@H]1Br: 6.7
C=C=C(Br)/C(=N\C)C(C)(C)C → C=C1C(Br)=C(C(C)(C)C)N1C: -0.2
O=C=C1COCC=N1 → O=C1C2=NC1COC2: 44.0
CC(O)N1BC1 → CC1[OH+][BH-]2CN21: 11.4
C=C/C(N=C)=C(/C)C#N → C=CC1=NCC1(C)C#N: 3.9
C=C/C(C)=C(/N)OC → COC1(N)CC=C1C: 10.1
C=C(C)/C=C/S → CC1=CC(S)C1: 9.9
CCCC(=O)/C(F)=C(\C)CC → CCCC1=C(F)C(C)(CC)O1: 26.6
C=C/N=C(\C)SC(=S)CC → CCC(=S)SC1(C)CC=N1: 4.3